Easiest calculated reactions found for O=C=CCCF, by partner (electronic energies, gas phase; relative to separate molecules; from a machine-learned potential, ±0.6 kcal/mol)

| partner | products | barrier (kcal/mol) | reaction energy (kcal/mol) |
|---|---|---|---|
| formaldehyde oxide | FCC/C=C1\OCOO1 | -3.5 | -54.4 |
| hydrogen bromide | O=C(Br)CCCF | 10.7 | -31.1 |
| furan | FCC/C=C1\O[C@@H]2C=C[C@H]1O2 | 20.7 | 0.9 |
| methanethiol | CSC(=O)CCCF | 30.2 | -37.3 |
| pyridine | FCC/C=C1\O[C@@H]2C=C[C@H]1C=N2 | 33.6 | 9.7 |